Calculated barriers (gas phase, no zero-point energy; relative to separate molecules; closed-shell steps only)

Reactions of C/C=C(/O)S.NCC(O)S

| product | barrier (kcal/mol) |
|---|---|
| CC[C@@](O)(S)NC[C@H](O)S | 61.2 ± 0.7 |

Reactions of [CH2+]/C=C(/C)CO

| product | barrier (kcal/mol) |
|---|---|
| C=CC(C)C=[OH+] | 14.5 ± 0.3 |
| C/C=C(/C)C=[OH+] | 25.4 ± 0.4 |

Reactions of C[C@@H]1N[C@H]2CN2[C@@H]1P

| product | barrier (kcal/mol) |
|---|---|
| [CH2-][N+]1=CN[C@@H](C)[C@H]1P | 43.7 ± 0.6 |
| C[C@@H]1N=CCN[C@@H]1P | 73.9 ± 0.6 |
| C.P[C@@H]1C=N[C@H]2CN12 | 80.8 ± 2.1 |